Computed reactions, easiest found (gas phase, no zero-point energy; products apart)

product, barrier, reaction energy (eV)

**C[SiH2]/C=C(/N)[BH-]1[NH2+]O1**
C[SiH2]/C=C(/N)BON	0.54 ± 0.02	-0.07 ± 0.02
C[SiH2]CC(=N)[BH-]1[NH2+]O1	2.81 ± 0.02	-0.05 ± 0.02


**CC[C@H](CO)[Si@@H]1CO1**
C=CCC.O[SiH]1CO1	1.12 ± 0.02	-0.60 ± 0.02
CCC(CO)[SiH2]C=O	2.81 ± 0.03	0.44 ± 0.02
CC/C(CO)=[SiH]\CO	2.97 ± 0.03	1.49 ± 0.02
CC/C(CO)=[SiH]/OC	3.29 ± 0.02	0.50 ± 0.02
C=O.CCC[SiH]1CO1	3.99 ± 0.03	0.83 ± 0.02


**CN1OPOCC[SiH]1N=N**
C[NH+]1OPOCC[SiH-]1.N#N	1.60 ± 0.03	-0.11 ± 0.03
CN[Si]1(N=N)CCOPO1	1.81 ± 0.09	-3.40 ± 0.03
CN[SiH](CCOP=O)N=N	2.45 ± 0.03	-2.31 ± 0.03


**C=C1C=CCCCO1**
C=CC/C=C\C(C)=O	2.37 ± 0.02	-0.09 ± 0.01
C1=C2CC1CCCO2	2.79 ± 0.02	1.71 ± 0.02
CC1=CC=CCCO1	2.96 ± 0.01	-0.31 ± 0.01
C=CC/C=C\C(=C)O	3.00 ± 0.01	0.39 ± 0.01
C#C/C=C\CCCO	3.40 ± 0.01	1.07 ± 0.01